Calculated relative energies of isomers, kJ/mol (electronic energies, gas phase; best shapes found; machine-learned potential, ±3 kJ/mol)

| isomer | energy |
|---|---|
| C=C[C@H](O)[C@@](C)(Cl)C=O | 0 |
| CC(Cl)(C=O)/C=C/CO | 7 |
| C[C@](Cl)(C=O)[C@@H]1CCO1 | 35 |
| C[C@](Cl)(C=O)[C@@H]1[CH-]C[OH+]1 | 398 |